Lowest calculated barriers found (electronic energies, gas phase; reactants and products apart; closed-shell steps only)

**CN1NC1=C=O**

| product | barrier (kcal/mol) | reaction energy (kcal/mol) | kind |
|---|---|---|---|
| CN=C=N.[C-]#[O+] | 20.4 ± 0.7 | -66.7 ± 0.5 | loss of carbon monoxide |
| C/N=[NH+]\C#C[O-] | 34.4 ± 2.1 | -15.7 ± 0.5 | ring opening |
| CN1C2C(=O)N21 | 56.1 ± 0.5 | -2.8 ± 0.4 |  |
| C=NNC#CO | 65.0 ± 0.4 | -2.5 ± 0.4 |  |


**C[C@@H]([C@@H](N)CO)[Si@H](C)ON**

| product | barrier (kcal/mol) | reaction energy (kcal/mol) | kind |
|---|---|---|---|
| C[C@@H]([C@@H]([NH3+])[CH-]O)[Si@H](C)ON | 74.2 ± 0.7 | 66.1 ± 0.7 | [1,3] hydrogen shift |
| C=C(N)[C@H](C)[Si@H](C)ON.O | 76.7 ± 0.7 | 4.8 ± 0.7 | loss of water |
| CC[Si@@](C)(ON)[C@@H](N)CO | 100.8 ± 0.7 | -7.0 ± 0.7 |  |


**C[C@@H]1C[C@@]2(CC1=O)N[C@H]2C**

| product | barrier (kcal/mol) | reaction energy (kcal/mol) | kind |
|---|---|---|---|
| CC/N=C1/CC(=O)C(C)C1 | 69.1 ± 0.7 | -9.7 ± 0.7 |  |
| C/C=N/[C@H]1CC(=O)[C@H](C)C1 | 72.5 ± 0.7 | -12.1 ± 0.7 |  |


**C/C=C(\C=O)N(C)/N=C/S**

| product | barrier (kcal/mol) | reaction energy (kcal/mol) | kind |
|---|---|---|---|
| CN(/N=C/S)C1(C=O)CC1 | 67.2 ± 0.7 | 5.2 ± 0.7 |  |
| C=N/N=C/S.CC=C=CO | 76.3 ± 0.7 | 33.8 ± 0.7 |  |


**NO[C@@H]1[C@@H]2C[C@@]1(O)C2=O**

| product | barrier (kcal/mol) | reaction energy (kcal/mol) | kind |
|---|---|---|---|
| C=CC(ON)C(O)=C=O | 22.5 ± 0.6 | -7.2 ± 0.6 |  |
| NO/C=C(/O)CC=C=O | 30.0 ± 0.6 | -15.8 ± 0.6 |  |
| N[C@@]1(O)C[C@@H](C=O)C1=O | 35.6 ± 2.1 | -70.5 ± 0.6 |  |
| NOCC1CC(=O)C1=O | 70.9 ± 0.6 | -25.3 ± 0.6 |  |
| C[C@@H]1C(=O)C(=O)[C@@H]1ON | 71.9 ± 0.7 | -23.1 ± 0.6 |  |


**C=C(N)/C=N/N.OC1=C(Cl)CC1**

| product | barrier (kcal/mol) | reaction energy (kcal/mol) | kind |
|---|---|---|---|
| C[C@@](N)(/C=N/N)[C@@]1(Cl)CCC1=O | 13.7 ± 0.8 | -31.0 ± 0.8 | addition |
| NN/C=C(/N)CC1CC(Cl)=C1O | 60.4 ± 0.9 | -6.8 ± 0.8 | addition |